Isomers by computed energy, eV (gas phase, no zero-point energy; best shapes found; ±0.03 eV)

isomer,energy
O=C(Br)/C=C(\O)C(F)(F)F,0.00
O=C(Br)CC(=O)C(F)(F)F,0.19
O=C(/C=C(\O)Br)C(F)(F)F,0.32
O=C(CBr)C(=O)C(F)(F)F,0.70

---

isomer,energy
CCC(=O)C1=PCC(=O)O1,0.00
C/C=C1\OP(CC=O)C1=O,0.94
C/C=C1/OP(CC=O)C1=O,0.97
CCC12OP13=C2OC(=O)C3,1.13
CCC#COC(=O)CP=O,1.58

---

isomer,energy
C[C@H]1C(=O)NCO[C@@]1(C)O,0.00
C[C@H](O)[C@]1(C)OCNC1=O,0.27
C[C@H](O)[C@]1(C)OCN=C1O,0.68
C=NC(=O)[C@@](C)(O)[C@H](C)O,1.04
C[C@H](O)[C@@](C)(C=O)OC=N,1.22
C[C@@H]1O[C@@]2(O)NCO[C@@]12C,1.23

---

isomer,energy
CCC(C)C(=N)C(=O)SNC,0.00
CCC(C)C(=N)C(=S)ONC,1.55
CC/C(C)=C(/N)C(=S)ONC,1.59
C=NO[C@H](S)C(=N)[C@@H](C)CC,1.76

---

isomer,energy
COCC(=O)CC(=O)CC#N,0.00
COCC(=O)C/C(O)=C\C#N,0.12
COCC(=O)C/C(O)=C/C#N,0.18
COCC(=O)/C=C(/O)CC#N,0.27
CO/C=C1/CC(O)(CC#N)O1,0.98

---

isomer,energy
CN/C=C/CCS,0.00
CNCC1CCS1,0.12
C[NH+]1CCC([S-])C1,0.41